Calculated reactions, lowest barriers found (gas phase, no zero-point energy; reactants and products apart; closed-shell steps only)

product, reaction energy, barrier (kJ/mol)

# C/C(N)=C/CNO[SiH2]F
C[C@H](N)[C@H]1CNO[Si@H]1F	-45 ± 3	183 ± 3
C=CC(C)=N.NO[SiH2]F	84 ± 3	190 ± 3
C/C(N)=C/CN[SiH](O)F	-288 ± 3	201 ± 9
C/C(N)=C/C=N.O[SiH2]F	-141 ± 3	223 ± 3
C/C(N)=C/CN=O.F[SiH3]	248 ± 3	347 ± 3

# CN1CCOC1N=O
C/N=C/CO/C=N\O	-22 ± 2	149 ± 2
C=NCCO/C=N/O	-28 ± 2	233 ± 2
C1=NCCO1.CN=O	21 ± 2	256 ± 2
CN1CCO/C1=N/O	-90 ± 2	297 ± 9
C/C=N/C.O=CN=O	75 ± 9	341 ± 2

# CC1(N)CC1.CC1=NBON1
CC1(NC2(C)NBON2)CC1	-52 ± 3	163 ± 3
CC1(N)CCC2(C)N=[BH-]O[NH+]12	-49 ± 3	195 ± 3